Lowest calculated barriers found (electronic energies, gas phase; reactants and products apart; closed-shell steps only)

reaction, barrier, reaction energy (kJ/mol)
Br.NCCC(=O)O >> NCCC(O)(O)Br  89 ± 2  -2 ± 2
Br.NCCC(=O)O >> NCCC(=O)Br.O  125 ± 2  38 ± 2
C=COC.O=C/C=C\CCO >> CO[C@@H]1COC=C[C@H]1CCO  138 ± 2  -96 ± 2
C=COC.O=C/C=C\CCO >> CO[C@@H]1COC=C[C@@H]1CCO  173 ± 2  -98 ± 2
O=C/C=C/C1CCC1 >> O/C=C\[C@@H]1[C@H]2CC[C@@H]12  238 ± 2  79 ± 1
O=C/C=C/C1CCC1 >> O=C[C@@H]1[C@H]2CCC[C@@H]12  261 ± 9  -63 ± 1
O=C/C=C/C1CCC1 >> OC=C=CC1CCC1  306 ± 1  109 ± 1
BC.CC(=O)O/C=C\C=O >> C[BH-]1[O+]=C(C)OC1CC=O  24 ± 3  -201 ± 3
BC.CC(=O)O/C=C\C=O >> B[C@@H](C=O)[C@H](C)OC(C)=O  81 ± 3  -98 ± 3
BC.CC(=O)O/C=C\C=O >> CC(C)=[O+][BH2-]O/C=C\C=O  137 ± 3  -152 ± 3
CC#C/C=C\C=O.O=CO >> CC1=C=C[C@@H](C=O)[C@H](O)O1  185 ± 2  72 ± 2
CC#C/C=C\C=O.O=CO >> CC1=C=C[C@@H](C=O)O[C@@H]1O  198 ± 2  93 ± 2
CC#C/C=C\C=O.O=CO >> CC(=C=CCC=O)C(=O)O  246 ± 2  -101 ± 2
CC(=O)O/C=C/C=O.O >> CC(=O)O/C=C/C(O)O  169 ± 2  -24 ± 2
CC(=O)O/C=C/C=O.O >> CC(O)(O)O/C=C/C=O  197 ± 2  10 ± 2
CC(=O)O/C=C/C=O.O >> CC(=O)OC(O)CC=O  202 ± 2  -75 ± 2
CC(=O)O/C=C/C=O.O >> CC(=O)OCC(O)C=O  264 ± 2  -41 ± 2
N#COC1OP1.S[Si@@H]1O[C@@H]1Cl >> N#CO[C@@H]1PO[Si@H](S)O[C@@H]1Cl  113 ± 3  -421 ± 3
N#COC1OP1.S[Si@@H]1O[C@@H]1Cl >> C#N.S[Si@]1(O[C@@H]2OP2)O[C@@H]1Cl  148 ± 3  -203 ± 3
C=C(Cl)N(C)S.OC(=S)Br >> C/C(Cl)=[N+](\C)[S-].O=C(S)Br  15 ± 3  -45 ± 3
C=C(Cl)N(C)S.OC(=S)Br >> CN(S)C(Cl)CSC(=O)Br  129 ± 3  -161 ± 3
C#CCCN.C=CN(C)C >> CN(C)CCC=C=CCN  129 ± 3  -80 ± 3
C#CCCN.C=CN(C)C >> CC(C=C=CCN)N(C)C  160 ± 3  -85 ± 3
C=P.NCc1ccc(C(F)(F)F)cc1 >> NC[C@]12C=C[C@](C(F)(F)F)(C=C1)CP2  78 ± 4  -40 ± 4
CN=[N+]=[N-].NCc1ccc(N)cc1 >> CN1N=N[C@@H]2C=C(N)C=C[C@@]21CN  134 ± 4  11 ± 4
CN=[N+]=[N-].NCc1ccc(N)cc1 >> CNCc1ccc(N)cc1.[N-]=[N+]=N  263 ± 4  0 ± 4
C/C(=C\NN)[C@@]1(F)N[C@@H]1P >> C/C(=C\NN)C1=NC1P.F  165 ± 3  59 ± 3
C/C(=C\NN)[C@@]1(F)N[C@@H]1P >> C/C(=C\NN)[C-](F)/[NH+]=C\P  181 ± 9  81 ± 3
C/C(=C\NN)[C@@]1(F)N[C@@H]1P >> C/C(=C\NN)C(N)(F)C=P  200 ± 3  -62 ± 3